Calculated reactions, lowest barriers found (electronic energies, gas phase; reactants and products apart; closed-shell steps only; from a machine-learned potential)

# C1=NCN[SiH2]1
  [H][H].c1nc[siH][nH]1   barrier 56.7 ± 0.4 kcal/mol; energy change 35.9 ± 0.4 kcal/mol  (loss of hydrogen)
  C=NC[NH+]=[SiH-]   barrier 68.6 ± 0.4 kcal/mol; energy change 29.8 ± 0.3 kcal/mol
  C1=NC[NH2+][SiH-]1   barrier 69.9 ± 0.3 kcal/mol; energy change 29.2 ± 0.3 kcal/mol  ([1,2] hydrogen shift)
  C=NC[SiH]=N   barrier 73.6 ± 0.4 kcal/mol; energy change 31.9 ± 0.4 kcal/mol
  C=N[SiH2]C=N   barrier 95.9 ± 0.4 kcal/mol; energy change 19.3 ± 0.3 kcal/mol
  C=N/C=[SiH]\N   barrier 96.2 ± 2.0 kcal/mol; energy change 25.6 ± 0.4 kcal/mol

# CC(O)O/C(C#N)=C/S
  CC=O.N#CC(=O)CS   barrier 37.6 ± 0.6 kcal/mol; energy change 8.7 ± 0.6 kcal/mol  (loss of acetaldehyde)
  CC(O)OC(=C=N)C=S   barrier 39.4 ± 0.6 kcal/mol; energy change 24.8 ± 0.6 kcal/mol  ([1,5] hydrogen shift)
  CC=O.N#C/C(O)=C\S   barrier 45.9 ± 0.7 kcal/mol; energy change 13.6 ± 0.6 kcal/mol  (loss of acetaldehyde)
  C[C@@H](O)O[C@@]1(C#N)CS1   barrier 48.3 ± 0.6 kcal/mol; energy change 1.6 ± 0.6 kcal/mol
  C=CO.N#CC(=O)CS   barrier 48.7 ± 0.6 kcal/mol; energy change 18.0 ± 0.6 kcal/mol
  CC1OC(=N)/C(=C\S)O1   barrier 64.5 ± 0.6 kcal/mol; energy change -8.5 ± 0.6 kcal/mol

# C1=CC2=C(CC2)O1.O=C=CC=S
  O=C=C[C@@H]1S[C@@H]2C=C3CC[C@@]31O2   barrier 9.4 ± 0.8 kcal/mol; energy change -18.1 ± 0.8 kcal/mol  ([4+2] cycloaddition)
  O=C(C=C=S)C1COC2=C1CC2   barrier 27.6 ± 0.8 kcal/mol; energy change -13.5 ± 0.8 kcal/mol  (addition)
  O=C=C(C=S)C12CCC1=CCO2   barrier 38.7 ± 0.8 kcal/mol; energy change -17.5 ± 0.8 kcal/mol  (addition)
  S=CC#COC1CC2=C(CC2)O1   barrier 46.4 ± 0.8 kcal/mol; energy change 24.5 ± 0.8 kcal/mol  (addition)